Calculated reactions, lowest barriers found (gas phase, electronic energies; products apart; machine-learned potential)

product, barrier, reaction energy (kJ/mol)

From CC(C)(C)PCOC(F)(F)F
C=[PH](OC(F)(F)F)C(C)(C)C	228 ± 3	14 ± 3  ([1,2] shift of a group)
C=PC(C)(C)C.OC(F)(F)F	246 ± 3	51 ± 3
C.CC(C)=PCOC(F)(F)F	377 ± 9	78 ± 3  (loss of methane)